Computed reactant, transition state and product (electronic energies, gas phase; ±0.8 kcal/mol)

C=C(N)OC#C[Si@@H]1S[C@]1(C)N → C=C=N.C[C@]1(N)S[Si@H]1C=C=O

21
reactant, positions in Å
C -1.2 2.4 -3.5
C -0.9 1.6 -2.5
N -0.3 1.9 -1.3
O -1.4 0.3 -2.6
C -1.1 -0.5 -1.7
C -0.7 -1.4 -0.9
Si -0.1 -2.3 0.5
S -1.1 -2.2 2.3
C 0.5 -1.2 1.9
C 1.6 -1.5 2.8
N 0.3 0.2 1.7
H -1.8 2.1 -4.3
H -0.8 3.5 -3.5
H 0.3 1.2 -1.0
H 0.1 2.8 -1.3
H 0.7 -3.5 0.2
H 2.6 -1.1 2.4
H 1.8 -2.6 2.9
H 1.5 -1.1 3.8
H -0.5 0.5 1.2
H 0.2 0.7 2.6

21
transition state, 26.7 kcal/mol above the reactant
C -1.5 2.5 -3.4
C -0.7 1.8 -2.6
N 0.2 1.5 -1.7
O -1.5 -0.2 -3.0
C -1.1 -0.7 -2.0
C -0.6 -1.0 -0.8
Si -0.0 -1.9 0.5
S -1.0 -2.1 2.3
C 0.5 -1.0 2.0
C 1.6 -1.3 2.9
N 0.2 0.4 2.1
H -2.0 2.0 -4.1
H -1.5 3.6 -3.3
H -0.1 0.8 -1.0
H 1.2 1.5 -2.0
H 0.8 -3.1 0.1
H 2.5 -0.8 2.6
H 1.9 -2.4 2.8
H 1.4 -1.1 3.9
H -0.7 0.6 1.5
H 0.0 0.7 3.0

21
product, -13.5 kcal/mol relative to the reactant
C -1.7 3.5 -2.5
C -0.9 2.9 -1.6
N -0.3 2.2 -0.8
O -0.8 -2.3 -3.3
C -0.8 -1.8 -2.3
C -0.9 -1.2 -1.1
Si -0.2 -2.0 0.3
S -1.1 -1.8 2.2
C 0.7 -1.0 1.6
C 1.8 -1.6 2.4
N 0.8 0.4 1.5
H -1.9 3.0 -3.5
H -2.0 4.5 -2.3
H -1.4 -0.2 -1.1
H 0.7 2.3 -0.8
H 0.4 -3.3 -0.1
H 2.8 -1.3 2.0
H 1.8 -2.7 2.5
H 1.8 -1.2 3.4
H 0.1 0.8 1.0
H 0.8 0.8 2.5

Changing bonds at start, saddle and product (Å; atoms numbered as listed): C2–O4 1.40, 2.27, 5.46; N3–H14 1.01, 1.08, 2.68; C6–H14 2.78, 1.85, 1.08